Computed reactant, transition state and product (gas phase, electronic energies; ±0.6 kcal/mol)

ClC[C@H]1C[C@H]1Oc1ccccc1 → C=C1CC1Oc1ccccc1.Cl (loss of hydrogen chloride)

Reactant (Å):
C 0.707 -2.022 0.704
C 1.609 -1.375 1.727
C 1.311 -0.677 0.439
C 1.015 -0.856 2.995
Cl 0.758 -2.192 4.162
O 0.496 0.453 0.535
C -0.238 0.775 -0.574
C -0.985 1.949 -0.480
C -1.756 2.360 -1.555
C -1.787 1.611 -2.730
C -1.043 0.445 -2.811
C -0.263 0.015 -1.738
H -0.348 -2.026 0.937
H 1.071 -2.878 0.156
H 2.606 -1.782 1.822
H 2.104 -0.588 -0.293
H 1.671 -0.142 3.486
H 0.049 -0.394 2.824
H -0.945 2.518 0.437
H -2.332 3.271 -1.476
H -2.388 1.934 -3.568
H -1.061 -0.147 -3.715
H 0.301 -0.901 -1.811

Transition state (Å), 71.1 kcal/mol above it:
C 0.234 -1.973 0.655
C 0.934 -1.425 1.844
C 1.037 -0.672 0.593
C 0.614 -1.106 3.150
Cl 2.758 -2.404 3.862
O 0.333 0.529 0.574
C -0.211 0.906 -0.629
C -0.963 2.078 -0.605
C -1.570 2.527 -1.766
C -1.430 1.816 -2.957
C -0.672 0.654 -2.971
C -0.057 0.187 -1.809
H -0.841 -1.866 0.612
H 0.648 -2.838 0.158
H 1.925 -2.004 2.355
H 1.965 -0.673 0.034
H 0.978 -0.194 3.605
H 0.031 -1.776 3.766
H -1.060 2.615 0.327
H -2.157 3.434 -1.743
H -1.909 2.164 -3.860
H -0.555 0.095 -3.887
H 0.521 -0.723 -1.834

Product (Å), at +26.4 kcal/mol:
C -0.144 -1.815 0.998
C 0.382 -1.154 2.202
C 0.610 -0.483 0.928
C 0.547 -1.144 3.513
Cl 3.348 -2.969 1.768
O -0.113 0.688 0.702
C -0.392 0.983 -0.605
C -1.064 2.187 -0.820
C -1.385 2.573 -2.112
C -1.043 1.767 -3.196
C -0.378 0.571 -2.971
C -0.047 0.168 -1.678
H -1.213 -1.764 0.834
H 0.353 -2.697 0.616
H 2.437 -2.347 2.425
H 1.605 -0.494 0.498
H 1.050 -0.320 4.001
H 0.164 -1.944 4.132
H -1.318 2.798 0.033
H -1.904 3.507 -2.272
H -1.295 2.071 -4.202
H -0.108 -0.063 -3.804
H 0.463 -0.769 -1.519

Changing bonds at start, saddle and product (Å; atoms numbered as listed): C2–H15 1.08, 1.26, 2.39; C4–Cl5 1.79, 2.61, 3.77; Cl5–H15 3.01, 1.77, 1.28


CC(N)B(O)O → CC1N[B-]1(O)[OH2+]

Reactant (Å):
C 0.463 0.207 0.174
C 0.303 1.206 -0.968
N 0.026 0.711 1.492
B -0.244 -1.189 -0.079
O -0.821 -1.849 0.959
O -0.249 -1.732 -1.328
H 1.530 -0.023 0.277
H 0.647 0.778 -1.908
H 0.868 2.120 -0.773
H -0.746 1.481 -1.094
H 0.654 1.431 1.826
H -0.881 1.154 1.401
H -0.705 -1.305 1.750
H -0.674 -2.592 -1.337

Transition state (Å), 62.7 kcal/mol above it:
C 0.747 0.328 0.180
C 0.879 1.229 -1.018
N -0.480 0.547 1.051
B -0.247 -0.832 0.404
O -0.191 -2.092 0.993
O -1.501 -0.634 -0.568
H 1.645 0.282 0.791
H 1.696 0.889 -1.655
H 1.085 2.259 -0.723
H -0.031 1.221 -1.616
H -0.311 0.780 2.016
H -1.510 0.266 0.132
H 0.576 -2.590 0.715
H -2.187 -1.258 -0.309

Product (Å), at +56.8 kcal/mol:
C 0.820 0.350 0.232
C 0.909 1.285 -0.945
N -0.378 0.577 1.154
B -0.237 -0.731 0.510
O -0.276 -2.025 1.036
O -1.505 -0.692 -0.645
H 1.761 0.247 0.769
H 1.696 0.965 -1.630
H 1.131 2.305 -0.625
H -0.024 1.309 -1.507
H -0.118 0.648 2.127
H -1.911 0.144 -0.365
H 0.405 -2.582 0.664
H -2.103 -1.403 -0.384

Changing bonds at start, saddle and product (Å; atoms numbered as listed): N3–H12 1.01, 1.41, 2.20; N3–B4 2.48, 1.54, 1.46; O6–H12 4.02, 1.14, 0.97